Isomers by computed energy, kcal/mol (gas phase, electronic energies; best shapes found; from a machine-learned potential, ±0.6 kcal/mol)

isomer,energy
O=CC(O)(SN=O)C1CC1,0
O=CC(O)(ON=S)C1CC1,7
O=NSO/C=C(\O)C1CC1,20

isomer,energy
C[C@@H]1NCC[C@@H](O)N1,0
CC(N)NCCC=O,11
C/C=N/C(O)CCN,12